Calculated reactions, lowest barriers found (gas phase, no zero-point energy; relative to separate molecules; products apart, ions in contact; closed-shell steps only)

C/C(N)=C(\C)C(=C=N)OC#N

| product | reaction energy (kcal/mol) | barrier (kcal/mol) |
|---|---|---|
| CC(=C=C=N)C(C)(N)N=C=O | -19 ± 1 | 13 ± 1 |
| CC(=N)/C(C)=C(\C=N)OC#N | -13 ± 1 | 23 ± 1 |
| C/C([NH-])=C(\C)C(C#[NH+])OC#N | 31 ± 2 | 51 ± 1 |

BCC(O)(F)CN

| product | reaction energy (kcal/mol) | barrier (kcal/mol) |
|---|---|---|
| BF.C=C(O)CN | -10 ± 1 | 11 ± 1 |
| B/C=C(\O)CN.F | 12 ± 1 | 48 ± 1 |

O=N/N=C1/CCOO1

| product | reaction energy (kcal/mol) | barrier (kcal/mol) |
|---|---|---|
| O=[N+]=NC(=O)CC[O-] | -5 ± 2 | 16 ± 2 |

CC/C(=C/C(C)Br)CF

| product | reaction energy (kcal/mol) | barrier (kcal/mol) |
|---|---|---|
| Br.C/C=C/C(=C\F)CC | 16 ± 1 | 38 ± 1 |
| C/C=C/C(Br)(CC)CF | -1 ± 1 | 41 ± 2 |
| Br.C=C/C=C(/CC)CF | 19 ± 1 | 43 ± 1 |
| C=C(/C=C(\C)Br)CC.F | 11 ± 1 | 68 ± 1 |

FC1=NC2=CC1O2

| product | reaction energy (kcal/mol) | barrier (kcal/mol) |
|---|---|---|
| O=C1C=CC(F)=N1 | -130 ± 2 | 10 ± 2 |
| C#C/N=C(/F)C=O | -83 ± 2 | 19 ± 2 |

BC1(O)CCC(=C)C1=O

| product | reaction energy (kcal/mol) | barrier (kcal/mol) |
|---|---|---|
| [BH2-]=C1CCC(=C)C(=O)[OH+]1 | 40 ± 1 | 44 ± 1 |
| BC(=O)C(=O)C(=C)CC | 13 ± 1 | 71 ± 1 |
| B[C@]12CC[C@](C)(O1)C2=O | 15 ± 1 | 79 ± 1 |
| B=C1CCC(=C)C1=O.O | 22 ± 1 | 82 ± 1 |

F[C@H]1ONC[C@@H](Cl)O1

| product | reaction energy (kcal/mol) | barrier (kcal/mol) |
|---|---|---|
| Cl.FC1OC=CNO1 | 20 ± 1 | 50 ± 1 |
| C=N.O=CCl.O=CF | -6 ± 1 | 57 ± 1 |
| N=C[C@@H](Cl)O[C@H](O)F | -27 ± 1 | 64 ± 2 |
| F[C@H]1ON[C@@H](CCl)O1 | -2 ± 1 | 76 ± 1 |
| OC(F)ON/C=C/Cl | 10 ± 1 | 82 ± 1 |

C=N/C=C\C=C(C)C

| product | reaction energy (kcal/mol) | barrier (kcal/mol) |
|---|---|---|
| CC1(C)C=CC=NC1 | -17 ± 1 | 29 ± 1 |
| C/N=C\C=C=C(C)C | 15 ± 1 | 42 ± 1 |
| CC(C)=CC1C=NC1 | 11 ± 1 | 48 ± 1 |
| C=NC1C=CC1(C)C | 16 ± 1 | 55 ± 1 |

C[C@]1(O)N[C@H]1F

| product | reaction energy (kcal/mol) | barrier (kcal/mol) |
|---|---|---|
| CC(=O)C(N)F | -25 ± 1 | 32 ± 1 |
| CC(=O)C=N.F | -11 ± 1 | 32 ± 1 |
| CC1=NC1F.O | 17 ± 1 | 59 ± 1 |

C=C1ONC1=C=S.CC(S)SCO

| product | reaction energy (kcal/mol) | barrier (kcal/mol) |
|---|---|---|
| C[C@H](SCO)S[C@@]1(C)ONC1=C=S | -21 ± 1 | 33 ± 2 |
| C=C1ON/C1=C\[S-].CC(S)/[S+]=C\O | 21 ± 2 | 39 ± 2 |
| CC1=C(C(=S)CC(S)SCO)NO1 | -41 ± 1 | 56 ± 2 |
| C[C@H](SCO)SC[C@@H]1ONC1=C=S | -17 ± 1 | 59 ± 1 |
| C[C@H](S)SCOC[C@H]1ONC1=C=S | -7 ± 1 | 66 ± 1 |

CC(=C=O)CO.Cl[C@H]1CO[C@H]1Br

| product | reaction energy (kcal/mol) | barrier (kcal/mol) |
|---|---|---|
| C[C@@]1(CO)C(=O)[C@@H](Cl)CO[C@H]1Br | -49 ± 1 | 62 ± 1 |
| C[C@@]1(CO)C(=O)CO[C@@H](Br)[C@H]1Cl | -49 ± 1 | 63 ± 1 |

B[C@]1(C)[C@H]2CO[SiH2][C@@H]1C2

| product | reaction energy (kcal/mol) | barrier (kcal/mol) |
|---|---|---|
| C[C@@H]1B[C@H]2C[C@@H]1CO[SiH2]2 | -35 ± 1 | 17 ± 1 |